Lowest calculated barriers found (electronic energies, gas phase; products apart)

Start: C=C=C(O)SC(N)CC
- C=CC(O)=S.CCC=N: barrier 111 ± 3 kJ/mol, ΔE -41 ± 3 kJ/mol
- C/C=C/N.C=CC(O)=S: barrier 143 ± 3 kJ/mol, ΔE -32 ± 3 kJ/mol
- C/C=C\N.C=CC(O)=S: barrier 148 ± 3 kJ/mol, ΔE -33 ± 3 kJ/mol
- C=CC(=O)SC(N)CC: barrier 179 ± 3 kJ/mol, ΔE -134 ± 3 kJ/mol  ([1,3] hydrogen shift)
- CC#CO.CCC(N)=S: barrier 184 ± 3 kJ/mol, ΔE 49 ± 3 kJ/mol

Start: C[C@H]1C[C@@](C)(C=S)O1
- CC1=CSOC(C)C1: barrier 203 ± 9 kJ/mol, ΔE -45 ± 2 kJ/mol  ([1,3] shift of a group)
- C=C(C=S)CC(C)O: barrier 254 ± 2 kJ/mol, ΔE -33 ± 2 kJ/mol
- C=CC.CC(=O)C=S: barrier 259 ± 2 kJ/mol, ΔE 36 ± 2 kJ/mol  (retro-[2+2] cycloaddition)
- C=CCC(C)(O)C=S: barrier 271 ± 2 kJ/mol, ΔE -26 ± 2 kJ/mol
- CC(=C=S)CC(C)O: barrier 271 ± 2 kJ/mol, ΔE -18 ± 2 kJ/mol
- C/C(C=S)=C\C(C)O: barrier 411 ± 2 kJ/mol, ΔE -39 ± 2 kJ/mol

Start: C=CNC(=C)N(C)PC
- C=C/N=C(/C)N(C)PC: barrier 229 ± 3 kJ/mol, ΔE -16 ± 3 kJ/mol  ([1,3] hydrogen shift)
- C=CCC(=N)N(C)PC: barrier 261 ± 3 kJ/mol, ΔE -46 ± 3 kJ/mol  ([1,3] shift of a group)
- C=C(/N=C/C)N(C)PC: barrier 268 ± 3 kJ/mol, ΔE -16 ± 3 kJ/mol  ([1,3] hydrogen shift)
- C=C1NCCP(C)N1C: barrier 351 ± 3 kJ/mol, ΔE -85 ± 3 kJ/mol

Start: C=C(ON)C(C)/C(S)=N/C=N
- C=C(ON)C(C)C(=S)/N=C\N: barrier 126 ± 3 kJ/mol, ΔE -42 ± 3 kJ/mol  ([1,5] hydrogen shift)
- CC1C(=O)CS/C1=N\C=N.N: barrier 153 ± 3 kJ/mol, ΔE -218 ± 3 kJ/mol  (loss of ammonia)
- C#N.C=C(ON)C(C)C(=N)S: barrier 270 ± 3 kJ/mol, ΔE 42 ± 3 kJ/mol  (loss of hydrogen cyanide)

Start: C=C(/N=C\C)OC(C)C(=C)S
- C=C1S[C@](C)(/N=C\C)O[C@@H]1C: barrier 112 ± 3 kJ/mol, ΔE -70 ± 3 kJ/mol
- C=C(S)C(C)=O.C=C=NCC: barrier 228 ± 3 kJ/mol, ΔE 46 ± 3 kJ/mol
- C=C(S)C(C)O.C=C=NC=C: barrier 247 ± 3 kJ/mol, ΔE 110 ± 3 kJ/mol

Start: CSC1=C(N)COC1(C)S
- CS/C(C(C)=S)=C(\N)CO: barrier 155 ± 3 kJ/mol, ΔE 13 ± 3 kJ/mol
- CS[C@@H]1[C@]2(C)OC[C@@]1(N)S2: barrier 192 ± 3 kJ/mol, ΔE 36 ± 3 kJ/mol
- C=C(N)C(S)(SC)C(C)=O: barrier 262 ± 3 kJ/mol, ΔE 23 ± 3 kJ/mol
- C.CC1(S)OCC(=N)C1=S: barrier 264 ± 3 kJ/mol, ΔE 75 ± 3 kJ/mol  (loss of methane)
- CS[C@]12S[C@@]1(C)OC[C@@H]2N: barrier 267 ± 9 kJ/mol, ΔE 6 ± 3 kJ/mol
- C.CSc1c(N)coc1S: barrier 310 ± 3 kJ/mol, ΔE 44 ± 3 kJ/mol  (loss of methane)